Loss of nitrogen: 15 computed examples (electronic energies, gas phase; products apart; closed-shell steps only; machine-learned potential)

(barrier, reaction energy; kcal/mol)
CS/C=C/N=[N+]=[N-] | CSC1C=N1.N#N | 29.5 ± 2.1 | -26.1 ± 0.5
[N-]=[N+]=N/C=C/F | FC1C=N1.N#N | 29.9 ± 0.4 | -33.7 ± 0.5
N#Cc1ccc(/C=C/N=[N+]=[N-])cc1 | N#Cc1ccc(C2C=N2)cc1.N#N | 30.2 ± 2.2 | -25.4 ± 0.9
[N-]=[N+]=N/C=C/c1ccc(F)cc1 | Fc1ccc(C2C=N2)cc1.N#N | 30.2 ± 2.2 | -25.3 ± 0.8
[N-]=[N+]=N/C=C/c1ccc(C(F)(F)F)cc1 | FC(F)(F)c1ccc(C2C=N2)cc1.N#N | 30.3 ± 2.3 | -25.5 ± 1.1
[N-]=[N+]=N/C=C\C=O | N#N.O=CC1C=N1 | 31.0 ± 0.5 | -25.2 ± 0.5
[N-]=[N+]=N/C=C\B(O)O | N#N.OB(O)C1C=N1 | 31.9 ± 0.6 | -19.7 ± 0.6
[N-]=[N+]=N/C=C\CCO | N#N.OCCC1C=N1 | 32.1 ± 0.6 | -24.8 ± 0.6
[N-]=[N+]=N/C=C\CF | FCC1C=N1.N#N | 32.2 ± 2.1 | -26.0 ± 0.5
COC(=O)/C=C/N=[N+]=[N-] | COC(=O)C1C=N1.N#N | 32.5 ± 2.1 | -23.9 ± 0.6
N#CC/C=C/N=[N+]=[N-] | N#CCC1C=N1.N#N | 32.8 ± 0.6 | -25.8 ± 0.6
[N-]=[N+]=N/C=C/C(F)F | FC(F)C1C=N1.N#N | 33.2 ± 2.1 | -26.2 ± 0.6
C/C=C\N=[N+]=[N-] | CC1C=N1.N#N | 33.7 ± 2.0 | -25.1 ± 0.4
C=CN=[N+]=[N-] | C1=NC1.N#N | 33.9 ± 2.0 | -24.4 ± 0.4
CC(C)(C)/C=C/N=[N+]=[N-] | CC(C)(C)C1=CN1.N#N | 87.0 ± 0.7 | 2.9 ± 0.6